Computed reactant, transition state and product (gas phase, electronic energies; from a machine-learned potential, ±0.6 kcal/mol)

CC/C(S)=C(F)\C(O)=C/O → CCC(S)/C(F)=C(/O)C=O ([1,5] hydrogen shift)

Start (Å)
C -1.44 0.82 1.76
C -1.32 0.48 0.27
C -0.66 -0.84 0.00
S -1.49 -2.22 0.71
C 0.43 -0.97 -0.77
F 0.88 -2.22 -1.07
C 1.24 0.06 -1.41
O 1.39 -0.02 -2.78
C 1.85 1.06 -0.76
O 1.77 1.29 0.58
H -0.46 0.90 2.23
H -2.00 0.06 2.29
H -1.94 1.77 1.89
H -0.77 1.26 -0.25
H -2.32 0.44 -0.16
H -0.73 -3.17 0.16
H 1.61 -0.93 -3.01
H 2.45 1.78 -1.28
H 1.31 0.55 0.99

Saddle point (Å), 26.7 kcal/mol above the start
C -1.45 1.01 1.80
C -1.32 0.54 0.36
C -0.38 -0.66 0.18
S -1.01 -2.11 1.01
C 0.23 -0.84 -1.08
F 0.11 -2.01 -1.74
C 1.19 0.02 -1.60
O 1.70 -0.13 -2.86
C 1.89 0.81 -0.70
O 1.50 1.00 0.51
H -0.49 1.33 2.19
H -1.84 0.22 2.44
H -2.14 1.85 1.86
H -0.95 1.35 -0.27
H -2.30 0.26 -0.04
H 0.08 -2.87 0.85
H 1.42 -0.98 -3.21
H 2.87 1.19 -0.99
H 0.70 0.09 0.67

Product (Å), -8.6 kcal/mol from the start
C -2.10 0.81 1.68
C -1.61 0.43 0.30
C -0.24 -0.27 0.33
S -0.43 -1.91 1.11
C 0.33 -0.42 -1.03
F -0.53 -0.90 -1.95
C 1.56 -0.14 -1.47
O 1.93 -0.33 -2.77
C 2.67 0.37 -0.65
O 2.65 0.54 0.55
H -1.40 1.48 2.17
H -2.23 -0.06 2.32
H -3.06 1.32 1.61
H -1.51 1.32 -0.32
H -2.33 -0.22 -0.20
H 0.88 -2.12 1.29
H 1.18 -0.69 -3.26
H 3.57 0.59 -1.25
H 0.46 0.31 0.93

Changing bonds at start, saddle and product (Å; atoms numbered as listed): O10–H19 0.96, 1.22, 2.24; C3–H19 2.60, 1.40, 1.09


CC(=O)CNNS → CC1(O)CNNS1

Start (Å)
C 0.48 1.23 -1.76
C 0.26 1.02 -0.29
O -0.34 1.80 0.42
C 0.91 -0.22 0.32
N 0.32 -0.63 1.58
N -0.77 -1.54 1.48
S -1.86 -1.36 0.15
H 1.53 1.10 -2.01
H -0.09 0.48 -2.30
H 0.15 2.23 -2.04
H 0.90 -1.05 -0.38
H 1.96 0.04 0.50
H -0.05 0.20 2.04
H -0.39 -2.47 1.43
H -2.81 -0.69 0.82

Saddle point (Å), 34.2 kcal/mol above the start
C 0.21 0.91 -1.77
C -0.02 0.65 -0.31
O -0.62 1.56 0.40
C 0.95 -0.27 0.41
N 0.39 -0.83 1.63
N -0.83 -1.51 1.38
S -1.77 -0.78 0.13
H 1.01 1.64 -1.86
H 0.49 0.01 -2.30
H -0.69 1.34 -2.21
H 1.27 -1.08 -0.25
H 1.82 0.32 0.69
H 0.16 -0.06 2.25
H -0.61 -2.46 1.09
H -1.56 0.69 0.68

Product (Å), -9.0 kcal/mol from the start
C 0.05 0.73 -1.72
C -0.22 0.44 -0.26
O -0.50 1.67 0.41
C 0.94 -0.24 0.47
N 0.43 -0.92 1.64
N -0.72 -1.66 1.25
S -1.58 -0.74 0.01
H 0.84 1.47 -1.80
H 0.36 -0.18 -2.25
H -0.84 1.13 -2.20
H 1.41 -0.98 -0.19
H 1.68 0.51 0.75
H 0.10 -0.23 2.31
H -0.36 -2.48 0.77
H -1.39 1.61 0.77

Changing bonds at start, saddle and product (Å; atoms numbered as listed): S7–H15 1.34, 1.58, 2.47; C2–S7 3.22, 2.30, 1.82; O3–H15 3.53, 1.31, 0.96